Computed barriers and reaction energies (gas phase, no zero-point energy; reactants and products apart; closed-shell steps only; machine-learned potential)

C[CH2:1][C:2](C)(F)[N:3](N)C=[NH:4]>>C/[CH:1]=[C:2](/C)F.N/[N:3]=C\[NH2:4]
broken C1-H5, C2-N3; formed N4-H5
Ea = 250 ± 3 kJ/mol; reaction energy 80 ± 3 kJ/mol

CCC(C)(F)[N:1](N)[CH:2]=N>>CCC(C)(F)[NH:1]N.[NH+]#[C-:2]
broken N1-C2, C2-H3; formed N1-H3
Ea = 331 ± 3 kJ/mol; reaction energy 122 ± 3 kJ/mol

CC[C:1](F)([CH3:2])[N:3](N)C=N>>CC[C:1](F)=[CH2:2].N=C[NH:3]N
broken C1-N3, C2-H4; formed N3-H4
Ea = 337 ± 3 kJ/mol; reaction energy 103 ± 3 kJ/mol

CC(F)(C[CH3:1])N(N)[CH:2]=[NH:3]>>C[C@]1(F)C[CH2:1][C@@H:2]([NH2:3])N1N
broken C1-H4; formed C1-C2, N3-H4
Ea = 371 ± 3 kJ/mol; reaction energy -39 ± 3 kJ/mol

* * *

CC1N=C([NH2:1])S1.C[C:2](ON)=[S:3]>>C[C@H]1N=C([NH:1][C@@:2](C)(ON)[SH:3])S1
broken N1-H4; formed N1-C2, H4-S3
Ea = 163 ± 3 kJ/mol; reaction energy -25 ± 3 kJ/mol

C[C:3](ON)=[S:4].C[CH:1]1N=[C:2](N)S1>>C[C:1]1=N[C@:2](N)([C@@:3](C)(ON)[SH:4])S1
broken C1-H5; formed C2-C3, H5-S4
Ea = 214 ± 3 kJ/mol; reaction energy -18 ± 3 kJ/mol

* * *

COC(C)CO[NH:3][CH2:2][NH:1]C>>COC(C)CO[N:3]=[CH2:2].C[NH2:1]
broken N1-C2, N3-H4; formed N1-H4
Ea = 227 ± 3 kJ/mol; reaction energy 36 ± 3 kJ/mol

COC(C)CO[NH:2]C[NH:1]C>>COC(C)CO[N-:2]C[NH2+:1]C
broken N2-H3; formed N1-H3
Ea = 234 ± 3 kJ/mol; reaction energy 225 ± 3 kJ/mol

CN[CH2:1][NH:2][O:3]CC(C)OC>>CN[CH:1]=[NH:2].COC(C)C[OH:3]
broken C1-H4, N2-O3; formed O3-H4
Ea = 258 ± 3 kJ/mol; reaction energy -150 ± 3 kJ/mol

CNCNOC[CH:1]([CH3:2])[O:3]C>>CNCNOC[CH:1]=[CH2:2].C[OH:3]
broken C1-O3, C2-H4; formed O3-H4
Ea = 291 ± 3 kJ/mol; reaction energy 76 ± 3 kJ/mol

* * *

CC[C@@]1(C)CS[C@@H:1]([Cl:2])[CH2:3]O1>>CCC1(C)CS[CH:1]=[CH:3]O1.[ClH:2]
broken C1-Cl2, C3-H4; formed Cl2-H4
Ea = 228 ± 3 kJ/mol; reaction energy 45 ± 3 kJ/mol

C[CH2:1][C@@:2]1(C)CS[C@@H](Cl)C[O:3]1>>C/[CH:1]=[C:2](\C)CSC(Cl)C[OH:3]
broken C1-H4, C2-O3; formed O3-H4
Ea = 278 ± 3 kJ/mol; reaction energy 51 ± 3 kJ/mol

CC[C@@:1]1(C)[CH2:2]S[C@@H](Cl)C[O:3]1>>CC/[C:1](C)=[CH:2]/SC(Cl)C[OH:3]
broken C1-O3, C2-H4; formed O3-H4
Ea = 309 ± 3 kJ/mol; reaction energy 51 ± 3 kJ/mol

CC[C@@]1(C)CS[C@@H:1](Cl)[CH2:2][O:3]1>>CCC(C)(CS[C:1](Cl)=[CH2:2])[OH:3]
broken C1-H4, C2-O3; formed O3-H4
Ea = 350 ± 3 kJ/mol; reaction energy 47 ± 3 kJ/mol

CC[C@]1(C)OC[C@H:3]([Cl:4])[S:2][CH2:1]1>>CCC(C)(OC[CH:3]=[S:2])[CH2:1][Cl:4]
broken C1-S2, C3-Cl4; formed C1-Cl4
Ea = 357 ± 9 kJ/mol; reaction energy 90 ± 3 kJ/mol

CC[C@@:1]1(C)CS[C@@H](Cl)[CH2:2][O:3]1>>CC[C@@H:1](C)CS[C@@H](Cl)[CH:2]=[O:3]
broken C1-O3, C2-H4; formed C1-H4
Ea = 389 ± 9 kJ/mol; reaction energy 32 ± 3 kJ/mol

* * *

O[CH:1]1C=C(Cl)[C][NH:2]1>>O/[CH:1]=C/C(Cl)=C=[NH:2]
broken C1-N2
Ea = 121 ± 2 kJ/mol; reaction energy -38 ± 2 kJ/mol

O[CH:1]1C=C(Cl)[C][NH:2]1>>O/[CH:1]=C\C(Cl)=C=[NH:2]
broken C1-N2
Ea = 149 ± 2 kJ/mol; reaction energy -37 ± 2 kJ/mol

ClC1=C[CH:2]([OH:1])[NH:3][C]1>>ClC1=C=[N:3][CH:2]=C1.[OH2:1]
broken O1-C2, N3-H4; formed O1-H4
Ea = 284 ± 2 kJ/mol; reaction energy 200 ± 9 kJ/mol

ClC1=CC([OH:1])[NH:2][C]1>>ClC1=CC([OH2+:1])[N:2]=[C-]1
broken N2-H3; formed O1-H3
Ea = 284 ± 2 kJ/mol; reaction energy 281 ± 2 kJ/mol

* * *

C=[C:1]=C[N:2]([SiH3])[CH2:3][OH:4]>>C=[CH:1]/C=[N:2]/[SiH3].[CH2:3]=[O:4]
broken N2-C3, O4-H5; formed C1-H5
Ea = 136 ± 2 kJ/mol; reaction energy 12 ± 2 kJ/mol

C=[C:1]=CN(CO)[SiH3:2]>>C=[CH:1][CH-][N+](CO)=[SiH2:2]
broken Si2-H3; formed C1-H3
Ea = 143 ± 2 kJ/mol; reaction energy 55 ± 2 kJ/mol

C=[C:1]=CN([SiH3])[CH2:2]O>>C=[CH:1][CH-]/[N+]([SiH3])=[CH:2]\O
broken C2-H3; formed C1-H3
Ea = 167 ± 2 kJ/mol; reaction energy 74 ± 2 kJ/mol

C=C=C[N:1]([SiH3])[CH2:2][OH:3]>>C=C=C[NH:1][SiH3].[CH2:2]=[O:3]
broken N1-C2, O3-H4; formed N1-H4
Ea = 207 ± 2 kJ/mol; reaction energy 77 ± 2 kJ/mol

[SiH3]N(C=[C:2]=[CH2:1])C[OH:3]>>[SiH3]N1C=[C:2]([CH3:1])[O:3]C1
broken O3-H4; formed C1-H4, C2-O3
Ea = 257 ± 2 kJ/mol; reaction energy -92 ± 2 kJ/mol

C=[C:1]=[CH:2]N([SiH3])C[OH:3]>>C=[C:1]1[CH2:2]N([SiH3])C[O:3]1
broken O3-H4; formed C1-O3, C2-H4
Ea = 322 ± 2 kJ/mol; reaction energy -85 ± 2 kJ/mol

* * *

C=C[C@]1(C[C@:1](S)([OH:2])[Cl:3])CCS1>>C=CC1(C[C:1](S)=[O:2])CCS1.[ClH:3]
broken C1-Cl3, O2-H4; formed Cl3-H4
Ea = 89 ± 3 kJ/mol; reaction energy -7 ± 3 kJ/mol

C=C[C@]1(C[C@@:1](O)([SH:2])[Cl:3])CCS1>>C=CC1(C[C:1](O)=[S:2])CCS1.[ClH:3]
broken C1-Cl3, S2-H4; formed Cl3-H4
Ea = 113 ± 3 kJ/mol; reaction energy 9 ± 3 kJ/mol

C=C[C@]1([CH2:1][C@@:2](O)(S)[Cl:3])CCS1>>C=CC1(/[CH:1]=[C:2](/O)S)CCS1.[ClH:3]
broken C1-H4, C2-Cl3; formed Cl3-H4
Ea = 144 ± 3 kJ/mol; reaction energy 73 ± 3 kJ/mol

C=C[C@]1(C[C@@:1](Cl)([OH:2])[SH:3])CCS1>>C=CC1(C[C:1](Cl)=[S:3])CCS1.[OH2:2]
broken C1-O2, S3-H4; formed O2-H4
Ea = 179 ± 3 kJ/mol; reaction energy 40 ± 3 kJ/mol

C=C[C@]1(C[C@@:1](Cl)([OH:2])[SH:3])CCS1>>C=CC1(C[C:1](Cl)=[O:2])CCS1.[SH2:3]
broken C1-S3, O2-H4; formed S3-H4
Ea = 194 ± 3 kJ/mol; reaction energy 4 ± 3 kJ/mol

S[C@@](Cl)(C[C@@]1([CH:2]=[CH2:1])CCS1)[OH:3]>>S[C@@]1(Cl)C[C@]2(CCS2)[C@H:2]([CH3:1])[O:3]1
broken O3-H4; formed C1-H4, C2-O3
Ea = 211 ± 3 kJ/mol; reaction energy -59 ± 3 kJ/mol

* * *

CC#C/[C:1](O[S:2][OH:3])=C(\Cl)[NH:4]C>>CC#C[CH:1](O[SH:2]=[O:3])/C(Cl)=[N:4]/C
broken O3-H5, N4-H6; formed C1-H5, S2-H6
Ea = 145 ± 3 kJ/mol; reaction energy 7 ± 3 kJ/mol

CN/C(Cl)=C(\O[S:3][OH:4])[C:2]#[C:1]C>>CN/C(Cl)=C1\O[S:3](=[O:4])\[C:2]1=[CH:1]\C
broken O4-H5; formed C1-H5, C2-S3
Ea = 166 ± 3 kJ/mol; reaction energy -58 ± 3 kJ/mol